Easiest reactions found, calculated (gas phase, no zero-point energy; products apart; from a machine-learned potential)

product, barrier, reaction energy (kcal/mol)

Start: C/C(=C\CF)O/C(O)=C/S
CC(=O)CCF.O=C=CS	32.6 ± 0.7	+2.3 ± 0.7
C/C(O)=C\CF.O=C=CS	49.4 ± 0.7	+12.9 ± 0.7

Start: CC(=O)/C(=C/O)P(C)C
C.C/P=C(\C=O)C(C)=O	54.8 ± 0.6	+24.7 ± 0.6
C.C/P=C(/C=O)C(C)=O	56.2 ± 0.6	+23.7 ± 0.6
C=C(O)/C(=C/O)P(C)C	65.5 ± 0.6	+15.0 ± 0.6
CP(C)/C(CO)=C1/CO1	85.6 ± 0.6	+47.6 ± 0.6
C=P(C)=C(CO)C(C)=O	91.0 ± 2.1	+36.2 ± 0.7

Start: CP(O)COC(C)(C)F
C=C(C)OCP(C)O.F	37.5 ± 0.6	+21.2 ± 0.6
C/P=C\OC(C)(C)F.O	71.6 ± 0.6	+32.0 ± 0.6
C.CC(C)(F)OCP=O	72.5 ± 0.6	+22.6 ± 0.6
CC(C)=O.CP(O)CF	74.5 ± 0.7	+13.5 ± 0.6
C=C(C)F.CP(O)CO	75.9 ± 0.6	+26.0 ± 0.6

Start: [SiH3]/C=C\C1=CONP1
N=[PH]=C(C=O)/C=C\[SiH3]	18.0 ± 0.6	-13.2 ± 0.6
[SiH2]=C/C=C1\CONP1	36.0 ± 0.6	+21.0 ± 0.6
[SiH3][C@@H]1C=C2PNO[C@@H]21	42.6 ± 0.6	+23.1 ± 0.6